Computed reactions, easiest found (gas phase, electronic energies; products apart; from a machine-learned potential)

Reactant: C=C1SC1(C)N
Product: C=C([S-])C(C)=[NH2+]
Barrier: 9.3 ± 0.4 kcal/mol
Reaction energy: 0.3 ± 0.4 kcal/mol

Reactant: C=C1SC1(C)N
Product: C=C(N)C(=C)S
Barrier: 24.6 ± 0.4 kcal/mol
Reaction energy: -4.1 ± 0.4 kcal/mol

Reactant: C=C1SC1(C)N
Product: C/C(N)=C1/CS1
Barrier: 27.2 ± 2.1 kcal/mol
Reaction energy: 2.9 ± 0.4 kcal/mol

Reactant: C=C1SC1(C)N
Product: CC(=N)C(C)=S
Barrier: 28.7 ± 0.4 kcal/mol
Reaction energy: -11.6 ± 0.4 kcal/mol

Reactant: C=C1SC1(C)N
Product: C=C(S)C(C)=N
Barrier: 50.1 ± 0.4 kcal/mol
Reaction energy: -9.6 ± 0.4 kcal/mol

* * *

Reactant: NCO/C=C(/O)C#CO
Product: C=N.O=CC(O)=C=CO
Barrier: 35.2 ± 0.7 kcal/mol
Reaction energy: -5.0 ± 0.7 kcal/mol

Reactant: NCO/C=C(/O)C#CO
Product: C=N.O=CC(O)C#CO
Barrier: 41.3 ± 0.6 kcal/mol
Reaction energy: 12.5 ± 0.6 kcal/mol

Reactant: NCO/C=C(/O)C#CO
Product: NC1OC=C(O)/C1=C/O
Barrier: 48.2 ± 0.6 kcal/mol
Reaction energy: -48.4 ± 0.6 kcal/mol